Calculated relative energies of isomers, kcal/mol (gas phase, electronic energies; best shapes found; machine-learned potential)

CSc1ccc(S(C)=O)s1 < CSC1=CC(C=O)(SC)S1 < CS(=O)C1C=CC2(CS2)S1 < [CH2-][S+](O)c1ccc(SC)s1 < CSC=C=CC(=S)S(C)=O < CSC12C=C[C-](S1)[S+](C)O2
0, 10 ± 1, 13 ± 1, 28 ± 1, 45 ± 1, 61 ± 1

---

C[C@@H](CC=O)[C@H](C)O < C[C@H](O)[C@H](C)CC=O < C[C@H](O)[C@@H]1C[C@H](O)C1
0, 1 ± 1, 12 ± 1

---

N=C(ON=O)/C(S)=C\Cl < N=C1ONOC(Cl)C1=S < ClC1ONOC23N[S+]2[C-]13 < N=C=C([S-])C(Cl)O[NH+]=O
0, 10 ± 1, 36 ± 1, 51 ± 2

---

C[C@H]1CC(=O)[C@@H]1[SiH2]S < C[C@H]1C[C@@H](O)[C@@H]1[SiH]=S < CC1CC(O)=C1[SiH2]S < CC(C)C(C#[O+])[SiH2][S-]
0, 11 ± 1, 12 ± 1, 16 ± 1